Lowest calculated barriers found (gas phase, no zero-point energy; reactants and products apart; ±0.8 kcal/mol)

From COCCCO.Cl
* COCCCCl.O, barrier 49.4 kcal/mol, ΔE -7.6 kcal/mol
* C=O.CCOC.Cl, barrier 55.2 kcal/mol, ΔE 18.5 kcal/mol
* CCl.OCCCO, barrier 56.6 kcal/mol, ΔE -4.4 kcal/mol


From COCc1ccc(C)cc1.Cl
* COC[C@@H]1C=C[C@@](C)(Cl)C=C1, barrier 42.0 kcal/mol, ΔE 15.3 kcal/mol
* COC[C@@]1(Cl)C=C[C@@H](C)C=C1, barrier 44.4 kcal/mol, ΔE 16.5 kcal/mol
* COCC1=CC=C(C)CC1Cl, barrier 44.4 kcal/mol, ΔE 11.5 kcal/mol
* COCC1=CCC(C)(Cl)C=C1, barrier 44.8 kcal/mol, ΔE 14.1 kcal/mol
* COCC1=CC=C(C)C(Cl)C1, barrier 46.4 kcal/mol, ΔE 12.4 kcal/mol
* COCC1=C[C@H](Cl)[C@@H](C)C=C1, barrier 47.9 kcal/mol, ΔE 15.6 kcal/mol


From C#N.COCc1ccc(Cl)cc1
* COCC1=C[C@H]2C=N[C@@H]1C=C2Cl, barrier 44.6 kcal/mol, ΔE 22.7 kcal/mol
* COC[C@@]12C=C[C@@](Cl)(C=C1)N=C2, barrier 44.8 kcal/mol, ΔE 23.1 kcal/mol
* COCC1=C[C@H]2N=C[C@@H]1C=C2Cl, barrier 44.9 kcal/mol, ΔE 22.0 kcal/mol
* CO/C=C1/C=CC(Cl)=CC1C=N, barrier 48.1 kcal/mol, ΔE 16.4 kcal/mol
* COCC1=CCC(Cl)=CC1C#N, barrier 56.0 kcal/mol, ΔE 5.4 kcal/mol
* COCC1=CC(C#N)C(Cl)=CC1, barrier 56.7 kcal/mol, ΔE 6.6 kcal/mol
* COC[C@@]1(C#N)C=C[C@@H](Cl)C=C1, barrier 56.9 kcal/mol, ΔE 7.9 kcal/mol


From C#N.COCC(=O)O
* COCC(=O)OC=N, barrier 24.6 kcal/mol, ΔE -2.1 kcal/mol
* CO/C=C(\O)OC=N, barrier 47.4 kcal/mol, ΔE 18.4 kcal/mol
* C/N=C\OCC(=O)O, barrier 79.2 kcal/mol, ΔE -12.8 kcal/mol